Calculated reactions (gas phase, no zero-point energy)

reaction, barrier (kcal/mol)
NOC1NC1=O -> N=CON.[C-]#[O+] | 31.4 ± 0.5
C[C@H]1C=NC[C@@H](S)[C@H]1Cl -> C[C@@H]1[C@H](Cl)[C@H]2CN[C@@H]1S2 | 45.1 ± 0.6
C[C@H]1C=NC[C@@H](S)[C@H]1Cl -> C[C@H]1C=NC=C[C@H]1Cl.S | 77.8 ± 0.6
C[C@H]1C=NC[C@@H](S)[C@H]1Cl -> C.S[C@@H]1C=NC=C[C@@H]1Cl | 83.9 ± 0.7
C=CCC[SiH2]OC(F)(F)F -> FC(F)(F)O[SiH]1CCCC1 | 47.2 ± 0.7
C=CCC[SiH2]OC(F)(F)F -> C=CC.C=[SiH]OC(F)(F)F | 68.7 ± 0.7
C=CCC[SiH2]OC(F)(F)F -> CC/C=C\[SiH2]OC(F)(F)F | 75.5 ± 0.7
C=CCC[SiH2]OC(F)(F)F -> C[C@H]1C[C@@H]1[SiH2]OC(F)(F)F | 80.4 ± 2.1
C=CCC[SiH2]OC(F)(F)F -> FC(F)(F)CC1CC[SiH2]O1 | 113.1 ± 0.7